Computed reactions, easiest found (gas phase, no zero-point energy; reactants and products apart; closed-shell steps only)

{"reactant": "CN/C(=C(/O)F)C(C)O", "reactions_kcal_mol": [{"product": "C/C=C(\\NC)C(=O)F.O", "barrier": 24.8, "reaction_energy": -14.0, "error": 0.7, "type": "loss of water"}, {"product": "C/C=C(/NC)C(=O)F.O", "barrier": 24.9, "reaction_energy": -13.0, "error": 0.7, "type": "loss of water"}, {"product": "CN[C@]1([C@@H](C)O)O[C@@H]1F", "barrier": 50.0, "reaction_energy": 6.8, "error": 0.6}, {"product": "CNC(=C=O)C(C)O.F", "barrier": 54.0, "reaction_energy": 12.8, "error": 0.6, "type": "loss of hydrogen fluoride"}, {"product": "C.CN/C(=C\\O)C(=O)F", "barrier": 58.7, "reaction_energy": -12.3, "error": 0.6, "type": "loss of methane"}, {"product": "C.CN/C(=C/O)C(=O)F", "barrier": 64.9, "reaction_energy": -9.9, "error": 0.7, "type": "loss of methane"}]}


{"reactant": "C/C(C=S)=C/O.CO/C=C/OO", "reactions_kcal_mol": [{"product": "C=C(C=S)[C@H](O)[C@@H](COC)OO", "barrier": 32.5, "reaction_energy": -11.7, "error": 0.9, "type": "addition"}]}


{"reactant": "CC#C/C(C)=C(\\C)CO", "reactions_kcal_mol": [{"product": "C=C(CO)C(C)=C=CC", "barrier": 52.2, "reaction_energy": 1.3, "error": 0.4, "type": "[1,5] hydrogen shift"}, {"product": "C=C(C)C(=C)C#CC.O", "barrier": 67.6, "reaction_energy": 9.3, "error": 0.4, "type": "loss of water"}]}


{"reactant": "C=C(C)C1N=CN=C1O", "reactions_kcal_mol": [{"product": "C=C(C)C1=NC=NC1O", "barrier": 32.8, "reaction_energy": 8.2, "error": 0.6, "type": "[1,5] hydrogen shift"}, {"product": "C=C(C)C1(O)C=NC=N1", "barrier": 42.4, "reaction_energy": 15.0, "error": 0.6, "type": "[1,5] shift of a group"}, {"product": "C=C(C)C1N=CNC1=O", "barrier": 42.5, "reaction_energy": -11.9, "error": 0.6, "type": "[1,3] hydrogen shift"}, {"product": "C=C(C)n1cnc(O)c1", "barrier": 52.5, "reaction_energy": -5.8, "error": 0.7, "type": "[1,5] shift of a group"}, {"product": "C=C(C)C/N=C\\N=C=O", "barrier": 82.3, "reaction_energy": 4.0, "error": 0.7}]}


{"reactant": "C=CC(N)/C(=C\\O)CC", "reactions_kcal_mol": [{"product": "CC[C@]1(C=O)[C@@H](C)[C@H]1N", "barrier": 33.4, "reaction_energy": -1.1, "error": 0.6}, {"product": "C=C.CC/C(C=O)=C\\N", "barrier": 55.3, "reaction_energy": 8.5, "error": 0.6, "type": "loss of ethylene"}, {"product": "CCC1=CO[C@H](C)[C@@H]1N", "barrier": 58.2, "reaction_energy": -9.7, "error": 0.6}]}


{"reactant": "CC(O)CC(N)=O", "reactions_kcal_mol": [{"product": "C=C(N)O.CC=O", "barrier": 43.5, "reaction_energy": 40.6, "error": 0.5, "type": "loss of acetaldehyde"}, {"product": "CC(O)CC(=N)O", "barrier": 48.6, "reaction_energy": 14.0, "error": 0.5, "type": "[1,3] hydrogen shift"}, {"product": "C[C@H]1C[C@@](N)(O)O1", "barrier": 52.7, "reaction_energy": 25.9, "error": 0.5}, {"product": "C/C=C/C(N)=O.O", "barrier": 65.7, "reaction_energy": 15.2, "error": 0.5, "type": "loss of water"}, {"product": "CC(O)/C=C(\\N)O", "barrier": 66.5, "reaction_energy": 25.3, "error": 0.5, "type": "[1,3] hydrogen shift"}, {"product": "C/C=C\\C(N)=O.O", "barrier": 68.0, "reaction_energy": 17.1, "error": 0.5, "type": "loss of water"}, {"product": "CC(C)O.N=C=O", "barrier": 88.9, "reaction_energy": 19.0, "error": 0.5, "type": "loss of isocyanic acid"}, {"product": "C.NC(=O)CC=O", "barrier": 90.4, "reaction_energy": 14.9, "error": 0.5, "type": "loss of methane"}, {"product": "CC(N)=O.CC=O", "barrier": 91.1, "reaction_energy": 16.9, "error": 0.5, "type": "loss of acetaldehyde"}]}


{"reactant": "NCOCCC(=O)P", "reactions_kcal_mol": [{"product": "NCOCCC(O)=P", "barrier": 47.9, "reaction_energy": 7.0, "error": 0.6, "type": "[1,3] hydrogen shift"}, {"product": "C=CC(=O)P.NCO", "barrier": 56.2, "reaction_energy": 16.4, "error": 0.6}, {"product": "NCOCCC1OP1", "barrier": 67.3, "reaction_energy": 7.5, "error": 2.1}, {"product": "NCOC/C=C(/O)P", "barrier": 69.2, "reaction_energy": 13.4, "error": 0.6, "type": "[1,3] hydrogen shift"}, {"product": "O=CCCOCNP", "barrier": 72.3, "reaction_energy": 2.4, "error": 0.6}, {"product": "CCOCNC(=O)P", "barrier": 73.3, "reaction_energy": -11.0, "error": 0.6}, {"product": "CCOCN.O=C=P", "barrier": 78.9, "reaction_energy": 11.0, "error": 0.6}]}


{"reactant": "CCC/N=C1\\O[SiH2]C=C1C", "reactions_kcal_mol": [{"product": "CCC/N=C/C(C)=C\\[SiH]=O", "barrier": 70.2, "reaction_energy": 26.8, "error": 0.8}, {"product": "CCCN=C=C(C)C[SiH]=O", "barrier": 73.0, "reaction_energy": 39.9, "error": 0.7}, {"product": "CCCNc1o[siH]cc1C", "barrier": 82.9, "reaction_energy": 24.8, "error": 0.7, "type": "[1,5] hydrogen shift"}, {"product": "CC/C=N\\C(=O)/C(C)=C\\[SiH3]", "barrier": 90.2, "reaction_energy": 40.3, "error": 0.7}, {"product": "CC/C=N\\C1=C(C)C[SiH2]O1", "barrier": 93.2, "reaction_energy": 12.3, "error": 0.7, "type": "[1,5] hydrogen shift"}, {"product": "CC#C[SiH2]O/C=N\\CCC", "barrier": 109.5, "reaction_energy": 30.9, "error": 0.7}]}